Easiest reactions found, calculated (electronic energies, gas phase; products apart)

C=NC(O)(CBr)C(C)(C)CN
- CC1(C)CNCNC1(O)CBr: activation energy 200 ± 3 kJ/mol, ΔE = -53 ± 3 kJ/mol
- C/N=C(/O)CBr.CC(C)=CN: activation energy 220 ± 3 kJ/mol, ΔE = 51 ± 3 kJ/mol
- C/N=C(/O)CBr.C=C(C)CN: activation energy 262 ± 3 kJ/mol, ΔE = 71 ± 3 kJ/mol
- C=N/C(=C\Br)C(C)(C)CN.O: activation energy 313 ± 3 kJ/mol, ΔE = 74 ± 3 kJ/mol  (loss of water)
- C=N.CC(C)(CN)C(=O)CBr: activation energy 347 ± 9 kJ/mol, ΔE = 61 ± 3 kJ/mol
- C=NC(=O)CBr.CC(C)CN: activation energy 375 ± 3 kJ/mol, ΔE = 55 ± 3 kJ/mol
- CC(C)C(N)C/N=C(\O)CBr: activation energy 402 ± 3 kJ/mol, ΔE = -55 ± 3 kJ/mol